Computed reactions and their energies (electronic energies, gas phase; reactants and products apart; ±0.7 kcal/mol)

product, reaction energy (kcal/mol)

From Br.CC(=O)/C=C/C(F)(F)F
C/C(O)=C/C(Br)C(F)(F)F	-10
CC(O)(Br)/C=C/C(F)(F)F	-9
C/C(=C/CC(F)(F)F)OBr	23
CC(=O)C(Br)CC(F)(F)F	-21
CC(=O)CC(Br)C(F)(F)F	-20
C.O=C(Br)/C=C/C(F)(F)F	-1